Computed reactions, easiest found (gas phase, electronic energies)

From N#Cc1ccn[c-][nH+]1

| product | reaction energy (kcal/mol) | barrier (kcal/mol) | kind |
|---|---|---|---|
| N#Cc1ccncn1 | -51.3 ± 0.6 | 42.8 ± 0.6 | [1,2] hydrogen shift |
| N#CC1=CC=NC1=N | -32.1 ± 0.6 | 46.5 ± 0.6 | [1,2] shift of a group |
| N=C=C1C=CN=C=N1 | 33.5 ± 2.1 | 60.2 ± 2.1 | [1,4] hydrogen shift |
| N#CC1C=CN=C=N1 | 13.0 ± 0.6 | 70.6 ± 0.6 | [1,2] hydrogen shift |